Isomers, calculated energies in eV (electronic energies, gas phase; best shapes found; ±0.03 eV)

isomer,energy
CC1(Cl)N=C(SS)CS1,0.00
CC1(Cl)SCC(=S)N1S,0.34
S=C1CSC(CCl)N1S,0.43
C=C(Cl)SC/C(S)=N/S,1.38

---

isomer,energy
C=NC(C#N)C#N,0.00
C=NC1=NC1C#N,1.22
C/N=C1N=C/1C#N,1.74

---

isomer,energy
O=C(O)C(=O)/C=C/C(O)F,0.00
O=C(O)/C(O)=C/[C@@H]1O[C@H]1F,0.68
O=C1C(/C=C(/O)F)C1(O)O,2.27

---

isomer,energy
O=C/C=C/C(O)OC(F)(F)F,0.00
O/C=C/C=C(\O)OC(F)(F)F,0.30
OC=C=CC(O)OC(F)(F)F,1.04